Substituent effects on [R]C1C[CH+]CCC1, calculated (gas phase, electronic energies; lowest routes found)

R = bromo: BrC1C[CH+]CCC1 → BrC1[CH+]CCCC1

barrier, reaction energy (kJ/mol)
- cyclobutyl  100 ± 2  9 ± 2
- chloromethyl  108 ± 2  22 ± 2
- oxiranyl  78 ± 2  -29 ± 2
- methyl  106 ± 1  15 ± 1
- vinyl  98 ± 1  11 ± 1
- bromo  99 ± 2  15 ± 2